Easiest reactions found, calculated (gas phase, electronic energies; reactants and products apart; closed-shell steps only; machine-learned potential)

From CN1SC1(C)N.N/C(F)=C/N=O
  CN1S[C@]1(C)N[C@](N)(F)/C=N/O   reaction energy -32 ± 1 kcal/mol   barrier 52 ± 1 kcal/mol  (addition)

From C=C(C)OC#CN1CC1
  C#CC.O=C=CN1CC1   reaction energy 2 ± 1 kcal/mol   barrier 45 ± 1 kcal/mol
  C=C=C.O=C=CN1CC1   reaction energy 4 ± 1 kcal/mol   barrier 48 ± 1 kcal/mol
  C=CNC#COC(=C)C   reaction energy -17 ± 1 kcal/mol   barrier 55 ± 1 kcal/mol
  C=C(C)O/C=[C-]/[N+]1=CC1   reaction energy 32 ± 1 kcal/mol   barrier 69 ± 1 kcal/mol  ([1,4] hydrogen shift)
  C=CN=C=COC(=C)C   reaction energy -32 ± 1 kcal/mol   barrier 69 ± 2 kcal/mol

From CC/C(=C/N)C(C)(C)O
  CCC(C=N)=C(C)C.O   reaction energy 10 ± 1 kcal/mol   barrier 40 ± 1 kcal/mol  (loss of water)
  CCC(C=N)C(C)(C)O   reaction energy -2 ± 1 kcal/mol   barrier 57 ± 1 kcal/mol
  C.CC/C(C=N)=C(/C)O   reaction energy 13 ± 1 kcal/mol   barrier 66 ± 1 kcal/mol  (loss of methane)
  CC(C)=O.CC/C=C\N   reaction energy 11 ± 1 kcal/mol   barrier 68 ± 1 kcal/mol  (loss of acetone)
  C.CC/C(=C/N)C(C)=O   reaction energy -2 ± 1 kcal/mol   barrier 80 ± 1 kcal/mol  (loss of methane)

From C=C(N)N(C)C(F)CO
  CN1[C@H](F)CO[C@]1(C)N   reaction energy -17 ± 1 kcal/mol   barrier 32 ± 1 kcal/mol
  C=C([NH-])[NH+](C)C(F)CO   reaction energy 31 ± 1 kcal/mol   barrier 52 ± 1 kcal/mol  ([1,3] hydrogen shift)
  C/N=C(/C)N.O/C=C/F   reaction energy 17 ± 1 kcal/mol   barrier 60 ± 1 kcal/mol
  C/N=C(\C)N.O/C=C/F   reaction energy 19 ± 1 kcal/mol   barrier 66 ± 1 kcal/mol
  C=C(N)NC.O/C=C/F   reaction energy 26 ± 1 kcal/mol   barrier 79 ± 1 kcal/mol
  CN1[C@H](N)COC[C@H]1F   reaction energy -4 ± 1 kcal/mol   barrier 85 ± 1 kcal/mol
  C=C(N)N(C)C(=C)F.O   reaction energy 13 ± 1 kcal/mol   barrier 85 ± 1 kcal/mol  (loss of water)

From COC(C)(Cl)C(F)=S
  C=C(OC)C(F)=S.Cl   reaction energy 14 ± 1 kcal/mol   barrier 42 ± 1 kcal/mol  (loss of hydrogen chloride)
  C/C(Cl)=C(\F)S.C=O   reaction energy 19 ± 1 kcal/mol   barrier 51 ± 1 kcal/mol  (loss of formaldehyde)
  COC(C)(F)C(=S)Cl   reaction energy -3 ± 1 kcal/mol   barrier 60 ± 1 kcal/mol
  C=C(Cl)C(F)=S.CO   reaction energy 20 ± 1 kcal/mol   barrier 74 ± 1 kcal/mol  (loss of methanol)
  CC1(Cl)OCC1=S.F   reaction energy 12 ± 1 kcal/mol   barrier 79 ± 1 kcal/mol  (loss of hydrogen fluoride)

From CC1(O)C=NO1.CN(N)O
  CN(O)N[C@H]1NO[C@]1(C)O   reaction energy -18 ± 1 kcal/mol   barrier 47 ± 1 kcal/mol  (addition)